Computed reactant, transition state and product (gas phase, electronic energies; ±0.5 kcal/mol)

CCN(C#N)CC → C=C.CCN=C=N (loss of ethylene)

Start (Å)
C -1.954 -0.942 -0.778
C -0.706 -0.276 -1.322
N 0.380 -0.250 -0.330
C 1.610 -0.306 -0.860
N 2.683 -0.387 -1.301
C 0.224 0.735 0.751
C 1.294 0.582 1.810
H -2.721 -0.965 -1.551
H -2.364 -0.406 0.076
H -1.737 -1.962 -0.473
H -0.336 -0.828 -2.184
H -0.924 0.744 -1.654
H -0.759 0.566 1.185
H 0.236 1.747 0.332
H 2.287 0.735 1.390
H 1.258 -0.413 2.250
H 1.139 1.318 2.596

Saddle point (Å), 55.7 kcal/mol above the start
C -1.294 -1.310 -0.966
C -0.871 0.040 -1.517
N 0.403 0.542 -0.994
C 1.338 -0.254 -0.699
N 2.192 -0.767 -0.027
C 0.089 1.220 1.032
C 0.963 0.561 1.897
H -2.253 -1.606 -1.387
H -1.392 -1.277 0.119
H -0.559 -2.075 -1.213
H -0.787 -0.002 -2.603
H -1.615 0.802 -1.292
H -0.942 0.906 0.954
H 0.304 2.220 0.691
H 1.704 -0.242 1.080
H 0.550 -0.205 2.543
H 1.780 1.136 2.315

Product (Å), +23.1 kcal/mol from the start
C -1.230 -1.317 -1.444
C -0.805 0.013 -2.033
N 0.521 0.453 -1.616
C 1.258 -0.132 -0.846
N 2.124 -0.700 -0.183
C -0.046 1.232 1.830
C 0.699 0.789 2.840
H -2.223 -1.586 -1.799
H -1.253 -1.269 -0.356
H -0.536 -2.106 -1.732
H -0.796 -0.030 -3.121
H -1.506 0.801 -1.756
H -0.996 0.774 1.590
H 0.269 2.059 1.212
H 2.097 -0.498 0.809
H 0.381 -0.041 3.456
H 1.647 1.250 3.085

Changing bonds at start, saddle and product (Å; atoms numbered as listed): N3–C6 1.47, 2.16, 3.58; C7–H15 1.09, 1.37, 2.78; N5–H15 2.94, 1.32, 1.01


C/N=N\CSC → C=NNC.C=S

Start (Å)
C -1.547 -0.832 -0.699
N -1.787 0.102 0.424
N -1.072 1.103 0.588
C 0.070 1.378 -0.304
S 1.589 1.306 0.654
C 1.631 -0.454 1.025
H -1.697 -0.337 -1.658
H -2.273 -1.631 -0.597
H -0.543 -1.252 -0.668
H -0.026 2.418 -0.611
H 0.138 0.743 -1.185
H 0.722 -0.763 1.538
H 1.780 -1.046 0.123
H 2.476 -0.608 1.692

Saddle point (Å), 42.0 kcal/mol above the start
C -1.021 -0.895 -0.735
N -1.137 -0.131 0.527
N -0.912 1.178 0.509
C -0.079 1.622 -0.451
S 1.697 0.981 0.533
C 1.290 -0.546 1.111
H -1.759 -0.504 -1.433
H -1.272 -1.923 -0.494
H -0.037 -0.873 -1.204
H 0.074 2.694 -0.447
H -0.001 1.144 -1.419
H -0.240 -0.511 1.168
H 1.440 -1.416 0.481
H 1.414 -0.696 2.178

Product (Å), +15.1 kcal/mol from the start
C -0.822 -0.895 -0.870
N -1.275 -0.199 0.314
N -1.045 1.128 0.476
C -0.730 1.833 -0.547
S 2.401 0.599 0.444
C 1.922 -0.623 1.374
H -1.442 -0.630 -1.727
H -0.931 -1.962 -0.693
H 0.221 -0.666 -1.113
H -0.601 2.892 -0.380
H -0.602 1.439 -1.549
H -1.138 -0.677 1.186
H 1.623 -1.580 0.954
H 1.878 -0.534 2.455

Changing bonds at start, saddle and product (Å; atoms numbered as listed): C4–S5 1.80, 2.13, 3.51; C6–H12 1.09, 1.53, 3.07; N2–H12 2.88, 1.17, 1.00